Lowest calculated barriers found (electronic energies, gas phase; reactants and products apart; closed-shell steps only)

reaction, barrier, reaction energy (kcal/mol)
O=C1C=CC(=O)C(CF)=C1.Oc1ccccc1>>O=C1C[C@H]([C@@H]2C=CC=CC2=O)C(=O)C=C1CF,33 ± 1,-2 ± 1
O=C1C=CC(=O)C(CF)=C1.Oc1ccccc1>>O=C1C[C@H]([C@H]2C=CC=CC2=O)C(=O)C=C1CF,38 ± 1,-3 ± 1
C[C@H]1[C@](N)(C[SiH3])C[C@]1(O)F>>C[C@@H]1C(=O)C[C@@]1(N)C[SiH3].F,43 ± 1,9 ± 1
C[C@H]1[C@](N)(C[SiH3])C[C@]1(O)F>>C[C@H]1/C(=C\[SiH3])C[C@]1(O)F.N,63 ± 1,18 ± 1
C[C@H]1[C@](N)(C[SiH3])C[C@]1(O)F>>C[C@H](C(=O)F)[C@](C)(N)C[SiH3],76 ± 1,-18 ± 1
C[C@H]1[C@](N)(C[SiH3])C[C@]1(O)F>>CCC(N)(C[SiH3])CC(=O)F,77 ± 1,-18 ± 1
C[C@H]1[C@](N)(C[SiH3])C[C@]1(O)F>>C[C@@H]1C(F)=C[C@@]1(N)C[SiH3].O,81 ± 1,26 ± 1
C[C@H]1[C@](N)(C[SiH3])C[C@]1(O)F>>CCC(O)(F)CC(=N)C[SiH3],85 ± 1,-15 ± 1
C[C@H]1[C@](N)(C[SiH3])C[C@]1(O)F>>C[C@@H](C(=N)C[SiH3])[C@@](C)(O)F,86 ± 1,-12 ± 1
O=C1C=CC(=O)C=C1.[SiH4]>>O=C1C=CC(O[SiH3])C=C1,40 ± 1,-34 ± 1
O=C1C=CC(=O)C=C1.[SiH4]>>O=C1C=CC(=O)C([SiH3])C1,52 ± 1,-26 ± 1
O=C1C=CC(=O)C=C1.[SiH4]>>O=C1C=CC(O[SiH3])=CC1,63 ± 1,-40 ± 1
CC#CNC(Cl)C(=O)O>>CC#C/N=C/C(=O)O.Cl,37 ± 1,15 ± 1
CC#CNC(Cl)C(=O)O>>C/C=C1\NC(Cl)C(=O)O1,41 ± 1,-26 ± 1
CC#CNC(Cl)C(=O)O>>CC1=C=NC(Cl)C1(O)O,66 ± 1,46 ± 2
CC#CNC(Cl)C(=O)O>>CC=C=NC(Cl)C(=O)O,77 ± 1,-5 ± 1
CC#CNC(Cl)C(=O)O>>CC#CNC(Cl)=C(O)O,78 ± 1,23 ± 1
CC1=COCOC1>>C=C(C)C=O.C=O,38 ± 1,16 ± 1
CC1=COCOC1>>CO/C=C(/C)C=O,84 ± 2,4 ± 1
CC1=COCOC1>>C[C@@]12CO[C@@H]1OC2,84 ± 1,24 ± 1
CC1=COCOC1>>C=C(C)COC=O,97 ± 1,-12 ± 1
CNC.O=C1C=CC(=O)C(B(O)O)=C1>>CN(C)C1(O)C=CC(=O)C(B(O)O)=C1,26 ± 1,-9 ± 1
CNC.O=C1C=CC(=O)C(B(O)O)=C1>>C[NH+](C)/C=C\C([O-])=C/C(=C=O)B(O)O,69 ± 2,44 ± 1
C/C=C1/NC2=CC2(C)N1>>C=c1[nH]/c(=C/C)nc1C,58 ± 1,-75 ± 1
C=C(F)P1COCS1>>C/C(F)=P\COC=S,43 ± 1,18 ± 1
C=C(F)P1COCS1>>C/C(F)=P/COC=S,60 ± 2,17 ± 1
C=C(F)P1COCS1>>C#CP1COCS1.F,74 ± 1,23 ± 1
C=C(F)P1COCS1>>C[C@]1(F)[C@H]2OCP1S2,95 ± 1,-9 ± 1
CN=C(O)O.[O+]#C[BH2-]S>>C/[N+](C(=O)O)=C(/O)[BH2-]S,1 ± 1,-19 ± 1
CC(=O)NC(C(=O)O)S(C)=O>>CC(=O)/N=C/C(=O)O.CSO,28 ± 1,29 ± 1
CC(=O)NC(C(=O)O)S(C)=O>>[CH2-][S+](O)C(NC(C)=O)C(=O)O,55 ± 1,31 ± 1
CC(=O)NC(C(=O)O)S(C)=O>>C.CS(=O)C(N=C=O)C(=O)O,91 ± 1,20 ± 1
COC(=S)C(O)O[SiH2]N>>COC(=S)C=O.N[SiH2]O,34 ± 1,13 ± 1
COC(=S)C(O)O[SiH2]N>>CO[C@]1(S)N[SiH2]O[C@H]1O,42 ± 1,6 ± 1
COC(=S)C(O)O[SiH2]N>>CO.OC1O[SiH2]NC1=S,48 ± 1,8 ± 1
COC(=S)C(O)O[SiH2]N>>CO[C@]1(S)N[SiH2]O[C@@H]1O,50 ± 1,4 ± 1
COC(=S)C(O)O[SiH2]N>>COC(=S)C(=O)O.N[SiH3],67 ± 1,38 ± 1
COC(=S)C(O)O[SiH2]N>>CO.N[SiH2]OC1OC1=S,69 ± 1,41 ± 1
COC(=S)C(O)O[SiH2]N>>CO/C(S)=C(\O)O[SiH2]N,71 ± 1,14 ± 1
C=CC(=C)OC.O=C1C=CC(=O)C(CCl)=C1>>C=C(OC)[C@H](C)[C@H]1C(=O)C=CC(=O)/C1=C/Cl,34 ± 1,-20 ± 1